Computed barriers and reaction energies (gas phase, no zero-point energy; products apart; closed-shell steps only; ±0.6 kcal/mol)

C[C@@H]1O[C@@H:2]([O:3]N=[S:4])[CH2:1]1 → CC1O[CH:2]=[CH:1]1.N(=[O:3])[SH:4] (fragmentation): broken C1–H5, C2–O3; formed S4–H5; ΔE = 24.2 kcal/mol, activation energy 43.0 kcal/mol

C[C@H:1]1[CH2:2][C@H:3](ON=S)[O:4]1 → C[CH:1]=[CH2:2].S=NO[CH:3]=[O:4] (retro-[2+2] cycloaddition): broken C1–O4, C2–C3; ΔE = 4.5 kcal/mol, activation energy 56.8 kcal/mol